Calculated relative energies of isomers, kcal/mol (electronic energies, gas phase; best shapes found; machine-learned potential, ±0.5 kcal/mol)

COP(C)C(=O)F  0.0
COP1OC1(C)F  8.5
COP(C)(F)=C=O  29.5

C#CC(CC)C(N)=O  0.0
C=C1OC1(N)/C=C/C  27.0
C#CO/C(N)=C/CC  46.7

C/C=N\C(=O)N[SiH3]  0.0
[SiH3]NC1=NCCO1  6.3
[SiH3]/N=C1/NCCO1  8.9
OCCN=C=N[SiH3]  21.7

C=CC(BNCN)PC  0.0
C=CC(/[BH-]=N/C[NH3+])PC  45.0
C=CC(/[BH-]=N\C[NH3+])PC  47.6